Isomers, calculated energies in eV (gas phase, no zero-point energy; best shapes found; machine-learned potential)

| isomer | energy |
|---|---|
| O=C1N[C@@H]2C[C@H]1C(=O)O2 | 0.00 |
| O=C(O)C1CC=NC1=O | 0.12 ± 0.03 |
| CC1C(=O)N=COC1=O | 0.43 ± 0.03 |
| O=C1O[C@H]2C[C@@H]1C(O)=N2 | 0.60 ± 0.03 |
| O=C1OC2CC1=C(O)N2 | 2.75 ± 0.03 |

| isomer | energy |
|---|---|
| CC1(Cl)CC=C(NN)N=C1F | 0.00 |
| C=C/C(=N\C(F)=C(\C)Cl)NN | 0.86 ± 0.03 |
| CC(Cl)=C=N/C(=C\CF)NN | 1.80 ± 0.03 |

| isomer | energy |
|---|---|
| N=CNCl | 0.00 |
| ClC1NN1 | 0.55 ± 0.01 |
| [NH-]/[NH+]=C/Cl | 0.99 ± 0.01 |
| NN[C]Cl | 1.19 ± 0.01 |

| isomer | energy |
|---|---|
| C/N=C(\C)C(C)Cl | 0.00 |
| C=C(Cl)C(C)NC | 0.36 ± 0.02 |
| C[C@@H]1N(C)[C@]1(C)Cl | 0.73 ± 0.02 |

| isomer | energy |
|---|---|
| CCC(=C=O)[SiH](C)F | 0.00 |
| C[SiH2]C(=C=O)CCF | 2.41 ± 0.02 |
| C[SiH]1C(O)=C1CCF | 3.41 ± 0.02 |

| isomer | energy |
|---|---|
| [BH3-][NH2+]CCC#N | 0.00 |
| [BH3-][NH2+]CC=C=N | 1.13 ± 0.02 |
| [BH3-][NH2+]C1CC1=N | 1.83 ± 0.02 |